Calculated relative energies of isomers, kcal/mol (electronic energies, gas phase; best shapes found; ±0.5 kcal/mol)

| isomer | energy |
|---|---|
| COC(C)(C=O)CN | 0 |
| C=C(CN)C(O)OC | 5 |
| CO/C(=C\N)CCO | 6 |
| CO[C@]1(CN)C[C@H]1O | 18 |

---

| isomer | energy |
|---|---|
| BN1CCCC1 | 0 |
| BNCCC=C | 11 |
| [BH3-][N+]1=CCCC1 | 22 |

---

| isomer | energy |
|---|---|
| CCC1=CC(C)C=C1N | 0 |
| CC/C=C/C(C)C#CN | 41 |
| CCC[C@H]1C(=C=N)[C@@H]1C | 43 |
| CC/C=C/C(C)=C\[C]N | 51 |

---

| isomer | energy |
|---|---|
| C=C1OC[C@H](C)[C@H]1N | 0 |
| C[C@H]1CO[C@]2(C)N[C@H]12 | 10 |
| C=C=C(N)C(C)CO | 23 |
| C#C[C@H](N)[C@@H](C)CO | 29 |
| C[C@]12CO[C@@]1(C)[C@@H]2N | 31 |

---

| isomer | energy |
|---|---|
| CC1C=CCN1 | 0 |
| C=CC/N=C/C | 10 |
| C=C/C=C\CN | 11 |
| C=CC(C)N=C | 13 |
| C=CC/N=C\C | 13 |
| C[C@]12C[C@H]1CN2 | 27 |
| CC1=C[CH-]C[NH2+]1 | 47 |

---

| isomer | energy |
|---|---|
| CO[C@@H]1[C@H]2CC[C@]1(C)OC2 | 0 |
| C=C(CC)C(OC)C(C)=O | 8 |
| C=C1OC[C@H](CC)[C@H]1OC | 11 |
| C=C=C(OC)C(CC)CO | 37 |
| C#C[C@H](OC)[C@@H](CC)CO | 38 |